Calculated reactions and barriers (electronic energies, gas phase; reactants and products apart; closed-shell steps only; ±2 kJ/mol)

C[C:3](=O)[Cl:4].O=C(O)[N:2]=[C:1]=O → C[C:3](=O)[N:2](C(=O)O)[C:1](=O)[Cl:4] (two become one): broken C3–Cl4; formed C1–Cl4, N2–C3; reaction energy -39 kJ/mol, activation energy 123 kJ/mol

C[C:2](Cl)=[O:3].O=C=NC(=O)[OH:1] → C[C:2](Cl)([O:1]C(=O)N=C=O)[OH:3] (addition): broken O1–H4; formed O1–C2, H4–O3; reaction energy 4 kJ/mol, activation energy 179 kJ/mol


C/C([NH:1]C)=[C:2](\C)Br → C/C(=[N:1]\C)[CH:2](C)Br ([1,3] hydrogen shift): broken N1–H3; formed C2–H3; reaction energy -18 kJ/mol, activation energy 244 kJ/mol

CN/C(C)=[C:1](/[CH3:2])[Br:3] → CNC(C)=[C:1]=[CH2:2].[BrH:3] (loss of hydrogen bromide): broken C1–Br3, C2–H4; formed Br3–H4; reaction energy 144 kJ/mol, activation energy 285 kJ/mol

CN/[C:1]([CH3:2])=[C:3](/C)[Br:4] → CN[C:1](=[C:3](C)[CH3:2])[Br:4] (rearrangement): broken C1–C2, C3–Br4; formed C1–Br4, C2–C3; reaction energy 7 kJ/mol, activation energy 323 kJ/mol

C/C(=C(/Br)[CH3:2])[NH:1]C → C/C(C(Br)=[CH2:2])=[N:1]\C.[H:3][H:4] (loss of hydrogen): broken N1–H3, C2–H4; formed H3–H4; reaction energy 148 kJ/mol, activation energy 373 kJ/mol


C=N[C:1](OC)([Cl:2])[CH2:3][SiH3] → C=N/[C:1](OC)=[CH:3]\[SiH3].[ClH:2] (loss of hydrogen chloride): broken C1–Cl2, C3–H4; formed Cl2–H4; reaction energy 60 kJ/mol, activation energy 141 kJ/mol

[SiH3]C[C:2](Cl)(N=[CH2:1])[O:3][CH3:4] → [O:3]=[CH2:4].[SiH3]C/[C:2](Cl)=N/[CH3:1] (loss of formaldehyde): broken C2–O3, C4–H5; formed C1–H5; reaction energy 36 kJ/mol, activation energy 190 kJ/mol

CO[C:2](Cl)(N=[CH2:1])[CH2:3][SiH3:4] → CO/[C:2](Cl)=N\[CH3:1].[CH2:3]=[SiH2:4] (fragmentation): broken C2–C3, Si4–H5; formed C1–H5; reaction energy 175 kJ/mol, activation energy 261 kJ/mol

C=N[C:1](Cl)([CH2:2][SiH3])[O:3]C → C=N/[C:1](Cl)=[CH:2]\[SiH3].C[OH:3] (loss of methanol): broken C1–O3, C2–H4; formed O3–H4; reaction energy 80 kJ/mol, activation energy 284 kJ/mol

[SiH3]CC(Cl)(O[CH3:3])[N:2]=[CH2:1] → [SiH3]CC1(Cl)O[CH2:3][CH2:1][NH:2]1 (rearrangement): broken C3–H4; formed C1–C3, N2–H4; reaction energy -80 kJ/mol, activation energy 369 kJ/mol


C/[N:1]=C(\Cl)C(P)=[C:2]=O → C[N:1]1C(Cl)=C(P)[C:2]1=O (ring closure (ring of 4)): formed N1–C2; reaction energy 57 kJ/mol, activation energy 91 kJ/mol

C/[N:1]=C(\Cl)C(=C=O)[PH2:2] → C[NH:1]/C(Cl)=C(/C#[O+])[PH-:2] ([1,4] hydrogen shift): broken P2–H3; formed N1–H3; reaction energy 99 kJ/mol, activation energy 115 kJ/mol

C/[N:1]=[C:2](\Cl)C([PH2:3])=[C:4]=O → C[N:1]1[C:2]2(Cl)C([CH:4]=O)=[PH:3]12 (rearrangement): broken P3–H5; formed N1–P3, C2–P3, C4–H5; reaction energy 17 kJ/mol, activation energy 208 kJ/mol

C/N=C(\Cl)C([PH2:1])=[C:2]=[O:3] → C/N=C(\Cl)C1=[PH:1]=[C:2]1[OH:3] (rearrangement): broken P1–H4; formed P1–C2, O3–H4; reaction energy 115 kJ/mol, activation energy 342 kJ/mol


CCN1[CH:1]=N[CH2:2]1.c1cnn([C:4]#[CH:3])c1 → CCN1[CH:1](/[CH:3]=[CH:4]/n2cccn2)N=[CH:2]1 (addition): broken C2–H5; formed C1–C3, H5–C4; reaction energy -219 kJ/mol, activation energy 141 kJ/mol


Cl[C:4]1([Cl:3])N[NH:5]1.SC[C:1]12C=[C:2]1C2 → Cl[C:4]1=[N:5]N1.SC[C:1]1=C[CH:2]([Cl:3])C1 (exchange): broken C1–C2, Cl3–C4, N5–H6; formed C2–Cl3, C2–H6; reaction energy -160 kJ/mol, activation energy 53 kJ/mol


C[O:1][C@@:2]1([SH:3])C[C@@H](C)C1 → CC1C[C:2](=[S:3])C1.C[OH:1] (loss of methanol): broken O1–C2, S3–H4; formed O1–H4; reaction energy 70 kJ/mol, activation energy 168 kJ/mol

CO[C@@:1]1([SH:2])C[C@@H](C)[CH2:3]1 → CO[C:1](CC(C)[CH3:3])=[S:2] (rearrangement): broken C1–C3, S2–H4; formed C3–H4; reaction energy -79 kJ/mol, activation energy 264 kJ/mol

C[C@@H]1C[C@:2](S)([O:1]C)[CH2:3]1 → CC1C[C:2](S)=[CH:3]1.C[OH:1] (loss of methanol): broken O1–C2, C3–H4; formed O1–H4; reaction energy 95 kJ/mol, activation energy 304 kJ/mol


C[CH2:1][O:2][C@@:3](O)(C=[S:4])[C@H](O)Br → C[CH:1]=[O:2].OC(Br)/[C:3](O)=C/[SH:4] (loss of acetaldehyde): broken C1–H5, O2–C3; formed S4–H5; reaction energy 28 kJ/mol, activation energy 173 kJ/mol

CCO[C@](O)([C@@H](Br)[OH:3])[CH:1]=[S:2] → CCO[C@]1(O)[C@@H](Br)[O:3][C@H:1]1[SH:2] (rearrangement): broken O3–H4; formed C1–O3, S2–H4; reaction energy 27 kJ/mol, activation energy 191 kJ/mol

CC[O:1][C@@:2](C=S)([C@H](O)Br)[OH:3] → CC[OH:1].OC(Br)[C:2](C=S)=[O:3] (loss of ethanol): broken O1–C2, O3–H4; formed O1–H4; reaction energy 50 kJ/mol, activation energy 214 kJ/mol